Loss of methane, calculated (electronic energies, gas phase; products apart; closed-shell steps only; ±0.6 kcal/mol)

(barrier, reaction energy; kcal/mol)
- C=CC(C)(C)B(C)P → C.C=CC(C)(C)B=P: 54.9, +30.0
- C/N=C/C(C)=C(\C)SC → C.C=C(/C=N/C)C(C)=S: 67.3, +14.8
- C=C(C)/N=C(\O)C(N)N → C.C=C=NC(=O)C(N)N: 70.0, +25.6
- C=C(C)/N=C(\N)C(=O)OC → C.C=C=NC(=N)C(=O)OC: 79.2, +36.4
- CC(=N)/C=C(\C)CO → C.C=C(C=C=N)CO: 86.0, +28.1
- C/C(CC(C)C)=C(\C)C(C)O → C.C/C(C=O)=C(\C)CC(C)C: 88.1, +5.9
- C/C(=C\F)OCC(C)O → C.C/C(=C\F)OCC=O: 89.5, +14.0
- CC[Si](C)(CC)CSC → C.C/C=[Si](\CC)CSC: 96.1, +52.5
- CN[C@@](C)(CO)[C@@H](Cl)Br → C.C/N=C(/CO)C(Cl)Br: 103.0, +17.8
- C=CNC(C)F → C.C=C/N=C\F: 107.1, +18.9